Calculated reaction energies (electronic energies, gas phase; reactants and products apart; closed-shell steps only; ±0.7 kcal/mol)

**C/C=C/[C@H]1CNC[C@@H](C)C1=S**
- C/C=C/C1=C([S-])C(C)C[NH2+]C1: ΔE 27.9 kcal/mol

**C=NC/C(=C/ON)C(N)N**
- C#N.C=C(CON)C(N)N: ΔE 1.8 kcal/mol
- NO/C=C1/CNCNC1N: ΔE -12.6 kcal/mol

**N=C1[C-]=[NH+]C1=O.OC1=C([SiH3])C1**
- N=C1C(=O)NC1[SiH2]C1=C(O)C1: ΔE -78.7 kcal/mol

**C1C[C@H]2O[C@H]2[SiH2]1**
- O=C1CC[SiH2]C1: ΔE -26.9 kcal/mol
- OC1C=CC[SiH2]1: ΔE -7.4 kcal/mol
- O=CC1CC[SiH2]1: ΔE -6.9 kcal/mol